Isomers by computed energy, kcal/mol (gas phase, electronic energies; best shapes found; machine-learned potential, ±0.6 kcal/mol)

N#CC1(N)OCBS1 < N#CC(=N)OCBS < N#CC(=N)SBCO < NC1=C=NSBCO1
0.0, 4.5, 16.7, 50.4

C[C@@H]1[C@@H](C)C[C@@](C)(Cl)[C@H]1S < CCC[C@@](C)(Cl)[C@H]1S[C@@H]1C < CCCC(C)(Cl)/C=C/CS < C=C[C@H](S)[C@](C)(Cl)CCC
0.0, 13.4, 21.5, 22.5